Calculated barriers (gas phase, electronic energies; relative to separate molecules; machine-learned potential, ±0.7 kcal/mol)

reactant: BrCC[C:1]#[N:2].c1c[cH:4]o[cH:3]1
product: BrCC[C:1]1=[N:2][C@@H:4]2C=C[C@H:3]1O2
bonds: formed C1-C3, N2-C4
barrier: 34.1 kcal/mol

reactant: BrC[CH2:1]C#[N:2].c1c[cH:3][cH:4]o1
product: BrC[CH:1]=C=[N:2][CH:3]1C=CO[CH2:4]1
bonds: broken C1-H5; formed N2-C3, H5-C4
barrier: 49.0 kcal/mol

reactant: BrC[CH2:1]C#[N:2].c1c[cH:3][cH:4]o1
product: BrC[CH:1]=C=[N:2][CH:4]1OC=C[CH2:3]1
bonds: broken C1-H5; formed N2-C4, H5-C3
barrier: 51.3 kcal/mol

reactant: N#CC[CH2:1][Br:2].c1co[cH:3]c1
product: N#CC[CH2:1][c:3]1ccco1.[BrH:2]
bonds: broken C1-Br2, C3-H4; formed C1-C3, Br2-H4
barrier: 58.6 kcal/mol

reactant: N#CC[CH2:1]Br.c1c[cH:2][cH:3]o1
product: N#CC[C@@H:1](Br)[C@H:3]1OC=C[CH2:2]1
bonds: broken C1-H4; formed C1-C3, H4-C2
barrier: 93.7 kcal/mol

* * *

reactant: BrC[CH:1]=[CH2:2].c1c[cH:4]o[cH:3]1
product: BrC[C@H:1]1[CH2:2][C@H:3]2C=C[C@@H:4]1O2
bonds: formed C1-C4, C2-C3
barrier: 22.3 kcal/mol

reactant: Br[CH2:1]C=[CH2:2].c1c[cH:3][cH:4]o1
product: Br/[CH:1]=C/[CH2:2][CH:4]1OC=C[CH2:3]1
bonds: broken C1-H5; formed C2-C4, H5-C3
barrier: 43.3 kcal/mol

reactant: Br[CH2:1]C=[CH2:2].c1c[cH:3][cH:4]o1
product: Br/[CH:1]=C/[CH2:2][CH:3]1C=CO[CH2:4]1
bonds: broken C1-H5; formed C2-C3, H5-C4
barrier: 46.5 kcal/mol